Computed activation energies (gas phase, no zero-point energy; machine-learned potential, ±0.5 kcal/mol)

{
 "reactant": "C=C(C)CC#CS",
 "reactions_kcal_mol": [
  {
   "product": "CC1(C)CC1=C=S",
   "barrier": 34.7
  },
  {
   "product": "C=C(C)CC=C=S",
   "barrier": 45.3
  },
  {
   "product": "CC1=CC=C(S)C1",
   "barrier": 62.5
  },
  {
   "product": "C#CC.C=C=CS",
   "barrier": 71.8
  }
 ]
}